Easiest reactions found, calculated (electronic energies, gas phase; relative to the pair in contact; products in contact; machine-learned potential)

reaction, barrier, reaction energy (kJ/mol)
CC#[O+].O=C(O)CCCl>>CC(=O)OC(=[OH+])CCCl,12 ± 3,-27 ± 3
CC#[O+].O=C(O)CCCl>>CC(=O)O.[O+]#CCCCl,80 ± 3,58 ± 3
CC#[O+].O=C(O)CCl>>C/C(O)=[O+]/C(=O)CCl,26 ± 2,-76 ± 2
CC#[O+].COc1ccc(CCl)cc1>>CO[C@@]12C=C[C@@](CCl)(C=C1)[O+]=C2C,84 ± 4,61 ± 4
CC#[O+].ClCc1ccco1>>C=C=O.ClCC1=[O+]CC=C1,97 ± 3,44 ± 3
CC#[O+].ClCc1ccco1>>C=C=O.ClCC1=[O+]C=CC1,125 ± 3,86 ± 3
CC#[O+].ClCc1ccco1>>C=C=O.ClCC1=CCC=[O+]1,130 ± 3,101 ± 3
CC#[O+].FC(F)(F)c1ccc(CCl)cc1>>CC(=O)Cl.[CH2+]c1ccc(C(F)(F)F)cc1,37 ± 4,28 ± 4
CC#[O+].FC(F)(F)c1ccc(CCl)cc1>>CC1=[O+][C@@]2(C(F)(F)F)C=C[C@]1(CCl)C=C2,115 ± 4,83 ± 4
CC#[O+].FC(F)(F)c1ccc(CCl)cc1>>CC(=[OH+])C1C=C(C(F)(F)F)C=C/C1=C/Cl,116 ± 4,59 ± 4
CC#[O+].FC(F)(F)c1ccc(CCl)cc1>>C=C=O.FC(F)(F)C1=CCC(CCl)=C[CH+]1,145 ± 4,142 ± 4
CC#[O+].CCl>>C/[O+]=C(/C)Cl,190 ± 2,-12 ± 1
CC#[O+].CCl>>C/C=[O+]\CCl,221 ± 1,40 ± 1
COc1ccc(CCl)cc1.[NH4+]>>C/[O+]=C1\C=CC(CCl)=CC1.N,78 ± 3,75 ± 3
COc1ccc(CCl)cc1.[NH4+]>>C[O+]=C1C=CC(CCl)C=C1.N,85 ± 3,74 ± 3
ClCc1cccs1.[NH4+]>>ClCC1=[S+]CC=C1.N,72 ± 2,58 ± 2
ClCc1cccs1.[NH4+]>>ClCC1C=CC=[S+]1.N,80 ± 2,70 ± 2